Isomers, calculated energies in kJ/mol (gas phase, no zero-point energy; best shapes found; ±2 kJ/mol)

CN1SCC=NC1N < C=NSCC/N=C/N < CN(C=N)SCC=N < CNC(N)/N=C\C=S < CNSC/C=N\C=N < [C-]#[N+]C(N)N(C)SC
0, 5, 12, 41, 52, 68